Calculated reaction energies (electronic energies, gas phase; products apart; ±2 kJ/mol)

# C=C(C)B1CC1C(C)C
- C=C(C)BCC=C(C)C: ΔE = -52 kJ/mol
- C=C(C)BC(=C)C(C)C: ΔE = -47 kJ/mol
- C=C(C)B/C=C/C(C)C: ΔE = -57 kJ/mol
- C=C(C)B(C)C=C(C)C: ΔE = -101 kJ/mol
- C=C(C)/B=C(\C)C(C)C: ΔE = +26 kJ/mol

# C=C(C)NC(F)S
- CC(C)=[NH+]C(F)[S-]: ΔE = +60 kJ/mol
- C=C(C)NC=S.F: ΔE = -8 kJ/mol
- C=C(C)[NH2+]C(F)[S-]: ΔE = +100 kJ/mol
- C=C(C)/N=C\S.F: ΔE = +38 kJ/mol
- C=C(C)/N=C\F.S: ΔE = +66 kJ/mol
- C=C(C)/N=C/F.S: ΔE = +62 kJ/mol
- C[C@@H]1CS[C@H](F)N1: ΔE = -58 kJ/mol